Lowest calculated barriers found (gas phase, electronic energies; closed-shell steps only; machine-learned potential, ±0.8 kcal/mol)

Start: C=C/C=N\OC(=O)CS(C)(=O)=O

| product | reaction energy (kcal/mol) | barrier (kcal/mol) | kind |
|---|---|---|---|
| C=C/C=N\OC(=O)C=S(C)(=O)O | 33.5 | 56.0 | [1,3] hydrogen shift |
| C=CC(=N)OC(=O)CS(C)(=O)=O | -32.3 | 65.6 |  |
| C=C/C=N\O/C(O)=C/S(C)(=O)=O | 11.5 | 66.5 | [1,3] hydrogen shift |
| C=CC1NOC(=O)CS(=C)(=O)O1 | 51.4 | 66.7 |  |
| C=C/C=N\OC(=O)CS(=C)(=O)O | 45.1 | 70.0 | [1,3] hydrogen shift |
| C=C/C=N\OC1(O)CS(=C)(=O)O1 | 58.5 | 73.2 |  |